Isomers by computed energy, kcal/mol (gas phase, electronic energies; best shapes found; from a machine-learned potential, ±0.6 kcal/mol)

isomer,energy
C=NCCO/C(O)=N/C(F)=S,0.0
C=NCCOC(=O)/N=C(\F)S,0.9
CN1CCOC(=O)N1C(F)=S,11.3
CN1CCOC(=O)/N=C(\F)S1,13.8

---

isomer,energy
NC1=C(F)CCC1=C=O,0.0
N=C(C=C=O)C1(F)CC1,14.8
NC(=C=C=O)C1(F)CC1,20.6
NC1=C=C(O)[C@H]2C[C@@]12F,45.9
NC1=C(F)CCOC#C1,59.3